Easiest reactions found, calculated (electronic energies, gas phase; products apart; closed-shell steps only)

CCC1=C([SiH3])NO1

| product | barrier (kJ/mol) | reaction energy (kJ/mol) | kind |
|---|---|---|---|
| CCC(=O)C(=N)[SiH3] | 79 ± 2 | -232 ± 2 | ring opening |
| CCC1([SiH3])[C]NO1 | 190 ± 2 | +138 ± 2 | [1,2] shift of a group |


C=CC(N)(N)C(C)(C)N

| product | barrier (kJ/mol) | reaction energy (kJ/mol) | kind |
|---|---|---|---|
| C=CC(=N)C(C)(C)N.N | 224 ± 3 | +47 ± 3 | loss of ammonia |
| CC1NC(C)(C)C1(N)N | 305 ± 3 | +16 ± 3 |  |
| CC1(N)CCCC1(N)N | 454 ± 3 | -63 ± 3 |  |


OCCC1=C(F)C1

| product | barrier (kJ/mol) | reaction energy (kJ/mol) | kind |
|---|---|---|---|
| C=C1CC1F.C=O | 195 ± 2 | +23 ± 2 | loss of formaldehyde |
| C=C=C(F)CCO | 234 ± 2 | -93 ± 2 |  |
| F[C@@H]1C[C@]12CCO2 | 276 ± 2 | -63 ± 2 |  |
| C1CC2=C(C2)O1.F | 278 ± 2 | +105 ± 2 | loss of hydrogen fluoride |
| C=CC1=C(F)C1.O | 280 ± 2 | +37 ± 2 | loss of water |
| C=O.CC1=C(F)C1 | 398 ± 2 | +77 ± 2 | loss of formaldehyde |


NC1(CO)CNOCO1

| product | barrier (kJ/mol) | reaction energy (kJ/mol) | kind |
|---|---|---|---|
| N=C(CO)CNOCO | 215 ± 3 | +40 ± 3 |  |
| N/C(=C\NOCO)CO | 228 ± 3 | +53 ± 3 |  |
| C=N.C=O.NC(=O)CO | 332 ± 3 | -25 ± 3 |  |
| CN.N=C(CO)OC=O | 346 ± 3 | -97 ± 3 | loss of methylamine |


C=C(/C=C/CC)COC

| product | barrier (kJ/mol) | reaction energy (kJ/mol) | kind |
|---|---|---|---|
| CCC1C=C(COC)C1 | 189 ± 2 | +43 ± 2 | ring closure (ring of 4) |
| C=C(C)/C=C/CC.C=O | 212 ± 2 | +29 ± 2 | loss of formaldehyde |
| CCC/C=C1\CCOC1 | 289 ± 8 | -62 ± 2 |  |
| C=C(COC)C1CCC1 | 334 ± 8 | +35 ± 2 |  |
| COC/C(C)=C\C1CC1 | 393 ± 2 | +43 ± 2 |  |


CCC1NC(=O)C1(N)N

| product | barrier (kJ/mol) | reaction energy (kJ/mol) | kind |
|---|---|---|---|
| CCC=C(N)N.N=C=O | 204 ± 3 | +25 ± 3 | retro-[2+2] cycloaddition |
| CCC(N)C(=N)N.[C-]#[O+] | 222 ± 3 | +11 ± 3 | loss of carbon monoxide |
| CCC(NC=O)C(=N)N | 239 ± 3 | -52 ± 3 |  |
| CCC1NC(=O)C1=N.N | 247 ± 3 | +68 ± 3 | loss of ammonia |
| CCC1N=C(O)C1(N)N | 268 ± 3 | +69 ± 3 | [1,3] hydrogen shift |


C#C[C@@H](C)[C@@H](CC)C(C)C

| product | barrier (kJ/mol) | reaction energy (kJ/mol) | kind |
|---|---|---|---|
| C/C=C\C(C)C.C=C=CC | 266 ± 2 | +84 ± 2 |  |
| C=C1CC[C@@H](C(C)C)[C@@H]1C | 329 ± 2 | -132 ± 2 |  |


CC1=CC(C)CC=C1

| product | barrier (kJ/mol) | reaction energy (kJ/mol) | kind |
|---|---|---|---|
| CC1=CCCC(C)=C1 | 185 ± 1 | -9 ± 1 | [1,5] hydrogen shift |
| CC1=CC=CC(C)C1 | 190 ± 1 | -3 ± 1 | [1,5] hydrogen shift |
| CC1=CC[C@@H]2[C@@H](C)[C@H]12 | 271 ± 1 | +45 ± 1 |  |
| CC1=CCC[C@@H]2C[C@H]12 | 273 ± 1 | +36 ± 1 |  |


CPCOC(=O)C(F)Br

| product | barrier (kJ/mol) | reaction energy (kJ/mol) | kind |
|---|---|---|---|
| C=PC.O=C(O)C(F)Br | 188 ± 3 | +63 ± 3 |  |
| CPCO/C(O)=C(\F)Br | 314 ± 3 | +133 ± 3 | [1,3] hydrogen shift |
| CP1CO1.O=CC(F)Br | 327 ± 3 | +132 ± 3 |  |
| CP1CO[C@@H]([C@@H](F)Br)O1 | 330 ± 3 | -29 ± 3 |  |
| O[C@@]1([C@H](F)Br)CPCO1 | 346 ± 3 | -2 ± 3 |  |


S=CC#CSS

| product | barrier (kJ/mol) | reaction energy (kJ/mol) | kind |
|---|---|---|---|
| S=C=C=CSS | 170 ± 2 | -28 ± 2 | [1,5] shift of a group |


C=CNO/C(C)=C\SC

| product | barrier (kJ/mol) | reaction energy (kJ/mol) | kind |
|---|---|---|---|
| CSC(CC=N)C(C)=O | 58 ± 3 | -244 ± 3 | [3,3] sigmatropic shift |
| C/C=N/O/C(C)=C\SC | 234 ± 3 | -59 ± 3 | [1,3] hydrogen shift |


C/C=C(\C)C(NC)OC

| product | barrier (kJ/mol) | reaction energy (kJ/mol) | kind |
|---|---|---|---|
| C=N.CC/C(C)=C\OC | 215 ± 3 | +85 ± 3 |  |
| C/C=C(C)/C=N/C.CO | 216 ± 3 | +45 ± 3 | loss of methanol |
| C/C=C(\C)[C]NC.CO | 233 ± 3 | +189 ± 3 | loss of methanol |
| C=C/C(C)=C\OC.CN | 335 ± 3 | +82 ± 3 | loss of methylamine |
| C/C=C\C.C/N=C/OC | 418 ± 3 | +48 ± 3 |  |